Loss of ethylene: 12 computed examples (gas phase, no zero-point energy; products apart; closed-shell steps only; from a machine-learned potential, ±3 kJ/mol)

(reaction energy; kJ/mol)
- C=C[C@](C)(N)[C@@H]1C[C@H]1O → C=C.CC(=N)[C@@H]1C[C@H]1O: 63
- C=C(NCC)C(Cl)Cl → C=C.C=C(N)C(Cl)Cl: 87
- CCO/C(C)=C(/C)C(=O)Cl → C=C.CC(=O)C(C)C(=O)Cl: 27
- CCN/C(F)=C\O → C=C.N=C(F)CO: 45
- CC#CC(C)(C#CN)CC → C=C.CC#CC(C)=C=CN: 87
- C/C=C/C(N)(F)CC → C=C.CC/C=C(/N)F: 135
- CCSC#CCO → C=C.OCC=C=S: 57
- C=CC(N=C)OCC → C=C.C=CC(O)N=C: 76
- CCO[C@H](C)[C@@H](O)F → C=C.C[C@@H](O)[C@@H](O)F: 62
- CCS[C@](C)(CC)[C@@H](C)Br → C=C.CC[C@@](C)(S)[C@@H](C)Br: 100
- CCOC1=C[SiH2]NC1N → C=C.NC1N[SiH2]CC1=O: 58
- CCOCC(=C=O)N=O → C=C.O=C=C(CO)N=O: 74